Loss of hydrogen bromide, calculated barrier and reaction energy (electronic energies, gas phase; products apart; closed-shell steps only; from a machine-learned potential)

(barrier, reaction energy; eV)
C/C=C1/C[C@](O)(Br)N[C@@H](C)O1>>Br.C/C=C1/CC(=O)NC(C)O1  0.26 ± 0.03  -0.01 ± 0.03
CN=C=CC(O)Br>>Br.CN=C=CC=O  0.51 ± 0.02  0.23 ± 0.02
NC1(Br)CBSCC1>>Br.NC1=CBSCC1  0.74 ± 0.02  0.59 ± 0.03
CC(C)(N)N(O)C(=O)Br>>Br.CC1(C)NC(=O)N1O  1.33 ± 0.03  0.56 ± 0.03
CC(C)(C)C(P)(S)Br>>Br.CC(C)(C)C(=P)S  1.43 ± 0.02  0.54 ± 0.03
CSC(C)(S)C(=S)Br>>Br.CSC1(C)SC1=S  1.68 ± 0.02  0.57 ± 0.03
CCC(Br)(CN)CC(N)=O>>Br.C/C=C(/CN)CC(N)=O  1.76 ± 0.03  1.03 ± 0.03
NCCNC(=O)Br>>Br.O=C1NCCN1  2.10 ± 0.02  0.01 ± 0.02
C#C/C=C1\CCC1Br>>Br.C#C/C=C1/C=CC1  2.30 ± 0.09  1.01 ± 0.03
C=C(Br)C1CC1>>Br.C#CC1CC1  2.57 ± 0.02  1.40 ± 0.02
C#C[C@]1(C)C[C@]1(Br)CC>>Br.C#CC1(C)C/C1=C/C  2.65 ± 0.03  1.30 ± 0.03
CC(C)C(C)C(C)(C)CBr>>Br.C[C@H]1CCC(C)(C)[C@H]1C  3.00 ± 0.03  0.12 ± 0.03